Computed reactant, transition state and product (gas phase, no zero-point energy; ±2 kJ/mol)

CC#CCC([O-])O → C=C=CC.O=C[O-]

Reactant (Å):
C 0.49 -1.55 -1.33
C 0.68 -1.26 0.20
O 1.08 -0.70 -2.12
C 0.23 0.06 0.61
C -0.15 1.16 0.95
C -0.61 2.50 1.30
H 0.79 -2.62 -1.45
H 1.75 -1.37 0.41
H 0.14 -2.02 0.77
H -1.02 3.00 0.42
H -1.39 2.47 2.06
H 0.21 3.12 1.67
O -0.98 -1.59 -1.55
H -1.05 -0.84 -2.14

Transition state (Å), 69 kJ/mol above it:
C 0.51 -1.57 -1.53
C 0.99 -1.19 0.56
O 1.37 -1.00 -2.20
C 0.33 0.03 0.71
C -0.39 1.02 0.53
C -0.94 2.32 0.96
H 0.53 -2.65 -1.34
H 2.06 -1.16 0.41
H 0.63 -2.02 1.17
H -1.41 2.86 0.14
H -1.70 2.18 1.73
H -0.16 2.97 1.37
O -0.81 -1.17 -1.54
H -0.82 -0.26 -1.17

Product (Å), at -107 kJ/mol:
C -0.98 -0.79 -2.86
C 1.47 -0.55 2.71
O -0.30 0.25 -2.95
C 0.76 -0.27 1.65
C 0.05 0.00 0.59
C -0.27 1.39 0.11
H -1.33 -1.22 -3.84
H 2.55 -0.66 2.65
H 1.01 -0.70 3.68
H -0.05 1.44 -0.95
H -1.34 1.57 0.22
H 0.27 2.15 0.68
O -1.32 -1.44 -1.84
H -0.34 -0.80 -0.05

Bond lengths, start to saddle to product (Å; atoms in order): C1–C2 1.57, 2.19, 6.10; O13–H14 0.96, 0.98, 2.14; C5–H14 3.79, 2.17, 1.09


CS/C(=C\C(C)F)NCO → C=O.CSC(=N)CC(C)F (loss of formaldehyde)

Reactant (Å):
C -1.73 -1.59 1.98
S -0.08 -1.76 1.26
C -0.20 -0.70 -0.15
C 0.85 0.08 -0.49
C 2.10 0.20 0.30
C 2.80 1.52 0.09
F 3.00 -0.82 -0.09
N -1.36 -0.82 -0.90
C -1.72 0.23 -1.82
O -1.98 1.47 -1.20
H -1.65 -2.02 2.98
H -2.00 -0.54 2.08
H -2.49 -2.14 1.43
H 0.82 0.62 -1.43
H 1.90 0.02 1.35
H 3.04 1.65 -0.96
H 2.16 2.34 0.41
H 3.72 1.55 0.67
H -2.14 -1.20 -0.40
H -0.93 0.32 -2.57
H -2.64 -0.06 -2.31
H -1.17 1.75 -0.76

Transition state (Å), 122 kJ/mol above it:
C -1.69 -2.30 1.56
S -0.03 -1.67 1.26
C -0.28 -0.63 -0.11
C 0.72 0.35 -0.45
C 1.91 0.53 0.43
C 2.78 1.68 -0.02
F 2.70 -0.64 0.43
N -1.40 -0.60 -0.79
C -1.85 0.74 -1.48
O -1.34 1.80 -0.88
H -1.62 -2.87 2.49
H -2.40 -1.49 1.70
H -2.01 -2.98 0.77
H 0.97 0.29 -1.51
H 1.60 0.67 1.47
H 3.11 1.52 -1.05
H 2.23 2.61 0.03
H 3.66 1.75 0.62
H -2.14 -1.23 -0.52
H -1.55 0.60 -2.53
H -2.94 0.67 -1.40
H -0.11 1.32 -0.54

Product (Å), at 12 kJ/mol:
C -0.97 -3.43 0.87
S 0.51 -2.58 0.31
C -0.13 -0.98 -0.04
C 0.94 -0.02 -0.49
C 1.16 1.10 0.52
C 2.14 2.13 0.03
F 1.65 0.52 1.69
N -1.33 -0.58 0.07
C -1.96 1.87 -1.32
O -0.95 2.52 -1.48
H -0.65 -4.43 1.16
H -1.39 -2.93 1.74
H -1.71 -3.51 0.08
H 1.89 -0.54 -0.65
H 0.20 1.55 0.77
H 3.08 1.67 -0.26
H 1.72 2.66 -0.82
H 2.34 2.85 0.82
H -1.96 -1.31 0.40
H -2.28 1.11 -2.04
H -2.60 2.02 -0.44
H 0.62 0.43 -1.43

Bond lengths, start to saddle to product (Å; atoms in order): N8–C9 1.44, 1.58, 2.89; O10–H22 0.96, 1.36, 2.62; C4–H22 2.63, 1.28, 1.09